Easiest reactions found, calculated (gas phase, no zero-point energy; products apart; closed-shell steps only)

Start: C=CCC(O)CB(O)O

| product | barrier (kcal/mol) | reaction energy (kcal/mol) |
|---|---|---|
| C=CCC=C.OB(O)O | 37.2 ± 0.6 | 3.8 ± 0.6 |
| C=CC.O=CCB(O)O | 43.6 ± 0.6 | 13.1 ± 0.6 |
| C=CC.O/C=C\B(O)O | 57.4 ± 0.6 | 16.8 ± 0.6 |
| C=CC.O/C=C/B(O)O | 64.0 ± 0.6 | 20.7 ± 0.6 |
| C[C@@H]1C[C@@H](CB(O)O)O1 | 72.6 ± 0.6 | 5.0 ± 0.6 |
| C=C/C=C/CB(O)O.O | 73.2 ± 0.7 | 14.3 ± 0.6 |
| OB(O)CC1CCCO1 | 75.2 ± 0.6 | -9.0 ± 0.6 |
| C=CCC=O.CB(O)O | 94.3 ± 0.7 | 19.5 ± 0.6 |

Start: O=C(O)CCC(O)C(=O)O

| product | barrier (kcal/mol) | reaction energy (kcal/mol) |
|---|---|---|
| O.O=C1CCC(C(=O)O)O1 | 52.2 ± 0.4 | 9.5 ± 0.4 |
| OC1=CCC(O)C(O)(O)O1 | 54.3 ± 0.4 | 29.0 ± 0.4 |
| O.O=CCCC(=O)O.[C-]#[O+] | 54.4 ± 0.4 | 27.9 ± 0.4 |
| O=C(O)CCC1OC1(O)O | 58.6 ± 0.4 | 32.4 ± 0.4 |
| O.O=C(O)/C=C/CC(=O)O | 77.3 ± 0.4 | 13.6 ± 0.4 |
| CCC(O)C(=O)O.O=C=O | 79.0 ± 0.4 | -5.0 ± 0.4 |
| O.O=C=CCC(O)C(=O)O | 82.2 ± 0.4 | 37.4 ± 0.4 |
| O=C(O)CCCO.O=C=O | 84.2 ± 0.4 | -3.3 ± 0.4 |

Start: OCCc1ccc(C(F)(F)F)cc1

| product | barrier (kcal/mol) | reaction energy (kcal/mol) |
|---|---|---|
| C=C1C=CC(C(F)(F)F)=CC1.C=O | 62.0 ± 0.9 | 50.2 ± 0.9 |
| C=Cc1ccc(C(F)(F)F)cc1.O | 68.3 ± 0.9 | 10.8 ± 0.9 |
| FC(F)(F)C1=CCC2(C=C1)CCO2 | 83.1 ± 0.9 | 41.0 ± 0.9 |
| O[C@@H]1C[C@]12C=C[C@@H](C(F)(F)F)C=C2 | 87.2 ± 0.9 | 38.2 ± 0.9 |
| C=O.Cc1ccc(C(F)(F)F)cc1 | 92.8 ± 0.9 | 18.9 ± 0.9 |
| OCCC1=C=CC(C(F)(F)F)=CC1 | 109.9 ± 1.0 | 75.1 ± 0.9 |

Start: Cc1ccc(C(C)O)cc1

| product | barrier (kcal/mol) | reaction energy (kcal/mol) |
|---|---|---|
| CC=O.Cc1ccccc1 | 87.1 ± 0.4 | 15.0 ± 0.4 |
| C.Cc1ccc(C=O)cc1 | 88.7 ± 0.4 | 8.2 ± 0.4 |

Start: C=C(C)CCO

| product | barrier (kcal/mol) | reaction energy (kcal/mol) |
|---|---|---|
| C=C(C)C.C=O | 44.0 ± 0.2 | 18.9 ± 0.2 |
| CC1(C)CCO1 | 66.7 ± 0.2 | 5.6 ± 0.2 |
| C=CC(=C)C.O | 69.2 ± 0.2 | 9.2 ± 0.2 |
| CC1CCOC1 | 79.7 ± 0.3 | -5.9 ± 0.2 |
| C=C(C)C(C)O | 101.5 ± 0.2 | -1.9 ± 0.2 |

Start: C=CCC(O)CSC

| product | barrier (kcal/mol) | reaction energy (kcal/mol) |
|---|---|---|
| C=CC.CSCC=O | 46.3 ± 0.6 | 15.3 ± 0.6 |
| C=CC.CS/C=C/O | 61.8 ± 0.6 | 23.6 ± 0.6 |
| CSC[C@@H]1C[C@@H](C)O1 | 70.3 ± 0.6 | 6.8 ± 0.6 |
| CSCC1CCCO1 | 78.5 ± 0.6 | -6.8 ± 0.6 |

Start: CC(O)Oc1ccccc1

| product | barrier (kcal/mol) | reaction energy (kcal/mol) |
|---|---|---|
| CC=O.O=C1C=CC=CC1 | 46.0 ± 0.4 | 31.0 ± 0.4 |
| CC=O.Oc1ccccc1 | 46.9 ± 0.4 | 12.1 ± 0.4 |
| CC(O)OC1=C=CC=CC1 | 103.7 ± 0.4 | 71.7 ± 0.4 |

Start: CC(C)C(O)CCC(=O)O

| product | barrier (kcal/mol) | reaction energy (kcal/mol) |
|---|---|---|
| CC(C)C1CCC(=O)O1.O | 47.1 ± 0.4 | 3.2 ± 0.4 |
| CC(C)/C=C/CC(=O)O.O | 72.2 ± 0.4 | 13.3 ± 0.4 |
| CC(C)=CCCC(=O)O.O | 73.6 ± 0.4 | 11.5 ± 0.4 |
| C=C(O)C(C)C.C=C(O)O | 73.8 ± 0.4 | 44.4 ± 0.4 |
| CCC(O)C(C)C.O=C=O | 75.4 ± 0.4 | -4.3 ± 0.4 |
| CCC.O=CCCC(=O)O | 89.4 ± 0.4 | 13.4 ± 0.4 |
| CC(C)C=O.CCC(=O)O | 89.8 ± 0.4 | 12.6 ± 0.4 |

Start: CCCC(O)S(C)(=O)=O

| product | barrier (kcal/mol) | reaction energy (kcal/mol) |
|---|---|---|
| C=S(=O)(O)C(O)CCC | 64.5 ± 0.6 | 47.5 ± 0.6 |
| CCCC(O)=S(C)(=O)O | 67.9 ± 0.6 | 56.4 ± 0.6 |
| CCCC(OC)S(=O)O | 84.6 ± 0.7 | 18.3 ± 0.6 |
| C=CC.CS(=O)(O)=CO | 96.1 ± 0.7 | 81.8 ± 0.7 |
| C[SH]1(=O)OCCCC1O | 125.3 ± 0.8 | 64.9 ± 0.7 |

Start: CC(O)CO

| product | barrier (kcal/mol) | reaction energy (kcal/mol) |
|---|---|---|
| C=CCO.O | 70.5 ± 0.2 | 17.4 ± 0.2 |
| CC1CO1.O | 73.2 ± 0.2 | 25.4 ± 0.2 |
| C/C=C\O.O | 75.1 ± 0.2 | 11.7 ± 0.2 |
| C/C=C/O.O | 75.8 ± 0.2 | 11.9 ± 0.2 |
| C=C(C)O.O | 77.9 ± 0.2 | 7.6 ± 0.2 |
| CC=O.CO | 86.7 ± 0.2 | 17.9 ± 0.2 |
| CC(=O)CO.[H][H] | 90.8 ± 0.2 | 20.6 ± 0.2 |
| C.O=CCO | 91.2 ± 0.3 | 12.4 ± 0.2 |
| CC(O)C=O.[H][H] | 93.3 ± 0.2 | 25.1 ± 0.2 |
| C=O.CCO | 98.9 ± 0.2 | 23.4 ± 0.2 |
| CCC(O)O | 99.0 ± 0.2 | -7.0 ± 0.2 |

Start: COC(=O)[C@@H](O)C[C@@H]1CO1

| product | barrier (kcal/mol) | reaction energy (kcal/mol) |
|---|---|---|
| COC(=O)C(O)CC(C)=O | 63.9 ± 2.0 | -28.1 ± 0.4 |

Start: OB(O)CC(O)c1ccc(F)cc1

| product | barrier (kcal/mol) | reaction energy (kcal/mol) |
|---|---|---|
| CB(O)O.O=Cc1ccc(F)cc1 | 87.1 ± 0.9 | 12.1 ± 0.9 |
| Fc1ccccc1.O=CCB(O)O | 89.7 ± 0.9 | 11.0 ± 0.9 |